Loss of hydrogen cyanide, calculated barrier and reaction energy (gas phase, electronic energies; reactants and products apart; closed-shell steps only)

(barrier, reaction energy; eV)
C=C=C(CC)ON=C | C#N.C=CC(=O)CC | 1.00 ± 0.03 | -2.39 ± 0.02
C=[O+][O-].[N-]=[N+]=NC[N+](=O)[O-] | C#N.N#N.O=NOCOO | 1.17 ± 0.09 | -4.33 ± 0.03
C=CN(C)C.[N-]=[N+]=NCBr | C#N.CC(Br)N(C)C.N#N | 1.28 ± 0.03 | -3.15 ± 0.03
C=C=C(C=S)N=C | C#N.CC#CC=S | 1.90 ± 0.02 | 0.01 ± 0.02
C/N=C(/F)C#N | C#N.C=N[C]F | 3.29 ± 0.02 | 2.64 ± 0.02
N#C[C@@H](O)[C@H]1CC[C@@H](F)O1 | C#N.O/C=C1/CCC(F)O1 | 3.84 ± 0.09 | 1.04 ± 0.03